Calculated relative energies of isomers, kcal/mol (electronic energies, gas phase; best shapes found; machine-learned potential)

O=C1CCC(=O)N1 < O=C1CC=C(O)N1 < NC1=CCC(=O)O1 < NC(=O)CC=C=O < N=C(O)CC=C=O
0.0, 24.9 ± 0.5, 26.4 ± 0.5, 33.0 ± 0.5, 45.7 ± 0.5

---

C=C[C@H](Cl)[C@@](C)(F)CC < C=C(CCl)C(C)(F)CC < C/C=C(/Cl)C(C)(F)CC < CCC(C)(F)C1(Cl)CC1 < CC[C@](C)(F)[C@@H]1C[C@@H]1Cl
0.0, 0.3 ± 0.6, 0.5 ± 0.6, 6.4 ± 0.6, 8.2 ± 0.6

---

C[S+]1CC(c2cccs2)C1(C)C < CC(C)(C)[S+]1CC1c1cccs1 < C=[S+]C(c1cccs1)C(C)(C)C
0.0, 2.1 ± 0.8, 15.7 ± 0.8

---

O=CC(=O)Oc1ccccc1 < O=C=COC1C=CC=CC1=O < O=C1OC2=C=CC=C[C@H]2[C@H]1O
0.0, 53.6 ± 0.5, 61.1 ± 0.5

---

NC(=O)C(=O)C(=O)C1CCC1 < N=C(O)C(=O)C(=O)C1CCC1 < NC(=C=O)OC(=O)C1CCC1
0.0, 13.0 ± 0.8, 27.8 ± 0.8

---

CC1=CPOCC1=N < C/C(C=P)=C(/N)C=O < C/C(=C/P)C(=N)C=O < CC1=C[PH2]2OC2C1=N
0.0, 14.8 ± 0.6, 23.8 ± 0.6, 42.2 ± 0.6

---

Cc1ccc(C2CCOC2=O)cc1 < Cc1ccc(C(=C=O)CCO)cc1 < CC1=CCC2(C=C1)OCCC2=C=O
0.0, 30.4 ± 0.5, 55.1 ± 0.6

---

Cc1[nH]c(=O)sc1C < Cc1nc(O)sc1C < C/C(S)=C(\C)N=C=O < CC(=S)C(C)N=C=O < CC(=S)/C(C)=N\C=O
0.0, 8.7 ± 0.6, 21.2 ± 0.6, 22.6 ± 0.6, 37.8 ± 0.6

---

C=N/N=C(\C)NC < C/N=C(C)\N=N\C < C=C(/N=N/C)NC < C=NNC(=C)NC < CNC1=NN(C)C1 < C/N=C1\CN1NC < C=C([NH-])N=[N+](C)C < C=[NH+]C(=C)[N-]NC
0.0, 11.7 ± 0.5, 12.3 ± 0.5, 14.2 ± 0.5, 21.0 ± 0.5, 44.6 ± 0.5, 52.7 ± 2.1, 53.9 ± 2.1

---

CS(=O)C(=O)C(=O)ON=O < CS(=O)(=O)C(=O)C(=O)N=O < CS(=O)C(=O)C(=O)[N+](=O)[O-]
0.0, 3.0 ± 2.1, 14.7 ± 0.7